Computed reactions and their energies (gas phase, no zero-point energy; relative to separate molecules; ±0.7 kcal/mol)

reactant: C/C(N)=C1/ONCC1(Cl)Br
product: CC(N)(Cl)C1=C(Br)CNO1
reaction energy: 1.5 kcal/mol

reactant: C/C(N)=C1/ONCC1(Cl)Br
product: CC(N)(Br)C1=C(Cl)CNO1
reaction energy: 0.2 kcal/mol

reactant: CC1C/C1=C\Br.N#CSN=N
product: CC1=C(C(Br)C(=N)SN=N)C1
reaction energy: -2.7 kcal/mol

reactant: CC1C/C1=C\Br.N#CSN=N
product: C[C@H]1C=C1[C@@H](Br)C(=N)SN=N
reaction energy: 0.6 kcal/mol